C=CC/C=C/C=O with 10 partners: lowest computed barriers found (gas phase, no zero-point energy; relative to separate molecules; ±0.6 kcal/mol)

| partner | products | barrier (kcal/mol) | reaction energy (kcal/mol) |
|---|---|---|---|
| nitrone | C=CC[C@@H]1ON(C)C[C@H]1C=O | 12 | -28 |
| cyclopentadiene | C=CC[C@@H]1[C@@H](C=O)[C@H]2C=C[C@@H]1C2 | 16 | -25 |
| 1-methoxybutadiene | C=CC[C@H]1[C@@H](OC)C=CC[C@@H]1C=O | 21 | -35 |
| hydrogen sulfide | C=CCC(S)/C=C\O | 21 | -11 |
| pyridine | C=CC[C@@H]1[C@@H](C=O)[C@@H]2C=C[C@H]1N=C2 | 30 | -3 |
| hydrogen bromide | CC(Br)C/C=C/C=O | 30 | -24 |
| formic acid | C=CCC(CC=O)OC=O | 33 | -13 |
| hydrogen chloride | CC(Cl)C/C=C/C=O | 38 | -21 |
| hydroxylamine | C=CCC(CC=O)NO | 40 | -17 |
| ammonia | C=CCC(N)CC=O | 44 | -13 |